Reactions found by calculation (gas phase, no zero-point energy; closed-shell steps only; ±0.4 kcal/mol)

O=[C:3]1C#[C:2]CCC(=[O:1])[CH2:4]1 → O=[C:3]=C=[C:2]1CCC(=[CH2:4])[O:1]1 ([3,3] sigmatropic shift): broken C3-C4; formed O1-C2; barrier 56.7 kcal/mol; reaction energy -7.8 kcal/mol

O=C1C#CCCC(=[O:1])[CH2:2]1 → O=C1C#CCCC([OH:1])=[CH:2]1 ([1,3] hydrogen shift): broken C2-H3; formed O1-H3; barrier 60.4 kcal/mol; reaction energy 8.9 kcal/mol

O=[C:3]1C#C[CH2:2]CC(=[O:1])[CH2:4]1 → O=[C:3]=C=C=[CH:2]CC([OH:1])=[CH2:4] (rearrangement): broken C2-H5, C3-C4; formed O1-H5; barrier 62.4 kcal/mol; reaction energy 16.9 kcal/mol

O=C1CCC#CC(=[O:2])[CH2:1]1 → O=C1CCC#CC([OH:2])=[CH:1]1 ([1,3] hydrogen shift): broken C1-H3; formed O2-H3; barrier 65.0 kcal/mol; reaction energy 10.4 kcal/mol

O=C1C[CH2:1][C:2]#[C:3][C:4](=O)[CH2:5]1 → O=C1C[CH:1]=[CH:2][C:3](=[C:4]=O)[CH2:5]1 (rearrangement): broken C1-H6, C4-C5; formed C2-H6, C3-C5; barrier 67.1 kcal/mol; reaction energy -31.6 kcal/mol

O=C1C#CC[CH2:2][C:1](=O)[CH2:3]1 → O=C(C#CC[CH3:2])[CH:3]=[C:1]=O (rearrangement): broken C1-C2, C3-H4; formed C2-H4; barrier 90.8 kcal/mol; reaction energy -4.3 kcal/mol